Computed reactions and their energies (gas phase, no zero-point energy; products apart; closed-shell steps only; from a machine-learned potential, ±0.6 kcal/mol)

From C[C@@]1(O)CNN[C@@]1(C)Cl

| product | reaction energy (kcal/mol) | kind |
|---|---|---|
| C=C1NNCC1(C)O.Cl | +19.7 | loss of hydrogen chloride |
| CC1=CNNC1(C)Cl.O | +9.2 | loss of water |
| C[C@](N)(Cl)[C@](C)(O)C=N | -17.1 |  |
| CNNC(C)(Cl)C(C)=O | +5.9 |  |

From C=C(C)/C=C/P(N)O

| product | reaction energy (kcal/mol) | kind |
|---|---|---|
| C=CC(=C)C.NP=O | +7.3 |  |
| CC(C)=CC1OP1N | +15.1 |  |
| C=C(C)C=C=PN.O | +45.8 | loss of water |
| CC(C)=CC1NP1O | +13.7 |  |

From COCC(C)C(C)(C)N

| product | reaction energy (kcal/mol) | kind |
|---|---|---|
| COCC(C)=C(C)C.N | +15.9 | loss of ammonia |
| C.COCC(C)C(C)=N | +11.6 | loss of methane |
| C=O.CC(C)C(C)(C)N | +8.9 | loss of formaldehyde |
| C=C(C)N.CCCOC | +18.5 |  |